[4+2] cycloaddition, calculated (gas phase, no zero-point energy; relative to separate molecules)

(barrier; kJ/mol)
- C#CC(=O)C=S.FC1(P)C=CC1 → F[C@@]1(P)C[C@@H]2C=C=C(C=S)O[C@@H]21: 110 ± 4
- S=NC#CS.SC1C=CN1 → SC1=C=NS[C@@H]2[C@H](S)N[C@H]12: 6 ± 9
- C=NC(=C)CN.CC1=CC1N=N → C[C@@]12CC(CN)=NC[C@@H]1[C@@H]2N=N: 148 ± 4
- C#CC(=O)C=S.FC1(P)C=CC1 → F[C@@]1(P)C[C@H]2OC(C=S)=C=C[C@H]21: 113 ± 4
- C=C=C=CC=C.NC1C=C1C=O → C=C[C@@H]1C#CC[C@H](C2=C[C@H]2N)O1: 138 ± 4
- C=CC1=C(C)NO1.PC1=CCC=C1 → C[C@@]12NOC1=CC[C@H]1CC=C[C@]12P: 81 ± 4
- CC1=NCC=C1.N=C/C(Cl)=C\N → CC1=NC[C@H]2[C@@H]1NC=C(Cl)[C@@H]2N: 134 ± 4
- C/N=N\C1=CC1.COC(Cl)C=O → CO[C@@H](Cl)[C@H]1O[C@@H]2CC2=NN1C: 122 ± 4
- C=c1osc(=S)c1=C.O=C1N=CC1S → S=c1soc2c1CO[C@@]1(C2)N=C[C@H]1S: 79 ± 4
- C=C(C)C#CS.CB1NS1 → CC1=C=C(S)[B-]2(C)S[NH+]2C1: 26 ± 3
- C=NC(=C)CN.CC1=CC1N=N → C[C@@]12CN=C(CN)C[C@@H]1[C@@H]2N=N: 127 ± 4
- OC1=CN=CC1.SC/N=N\S → O[C@@]12C=N[C@@H](C1)N(S)N2CS: 122 ± 3